Calculated reaction energies (electronic energies, gas phase; products apart; from a machine-learned potential, ±3 kJ/mol)

NC(=O)/C=C/S[CH:2](C=[CH2:1])[CH2:3][OH:4] → NC(=O)/C=C/S/[CH:2]=C/[CH3:1].[CH2:3]=[O:4] (loss of formaldehyde): broken C2–C3, O4–H5; formed C1–H5; ΔE +76 kJ/mol

C=CC(CO)S/C=C/C([NH2:1])=[O:2] → C=CC(CO)S/C=C/C(=[NH:1])[OH:2] ([1,3] hydrogen shift): broken N1–H3; formed O2–H3; ΔE +58 kJ/mol

C=CC(CO)S/C=[CH:1]/C(N)=[O:2] → C=CC(CO)SC=[C:1]=C(N)[OH:2] ([1,3] hydrogen shift): broken C1–H3; formed O2–H3; ΔE +162 kJ/mol